Computed reactions, easiest found (gas phase, no zero-point energy; reactants and products apart; closed-shell steps only)

reaction, barrier, reaction energy (kJ/mol)
CS[C@@H]1SC[C@H](C)N=C1N=O>>C=S.CC1CSC=C(N=O)N1  188 ± 3  69 ± 3
CS[C@@H]1SC[C@H](C)N=C1N=O>>CSC1[SH+]CC(C)=N/C1=N/[O-]  261 ± 3  174 ± 3
CS[C@@H]1SC[C@H](C)N=C1N=O>>CS[C@@H]1S[C@H]2[C@H](C)N2/C1=N\O  303 ± 3  -7 ± 3
CS[C@@H]1SC[C@H](C)N=C1N=O>>CSC1SCC(C)=N/C1=N/O  329 ± 3  -87 ± 3
C#COCN=O.C=C=CC1SS1>>C#COCNOC(C#C)C1SS1  118 ± 4  -87 ± 4
C#COCN=O.C=C=CC1SS1>>C#CO/C=N\OC/C=C/C1SS1  126 ± 4  -186 ± 4
C#COCN=O.C=C=CC1SS1>>O=NCO/C=C/CC#CC1SS1  127 ± 4  -192 ± 4
[BH3-][N+]#CC(F)(F)F>>FC(F)(F)C1=[NH+][BH2-]1  140 ± 2  -13 ± 2
[BH3-][N+]#CC(F)(F)F>>F[BH2-][NH+]=C=C(F)F  165 ± 2  -26 ± 2
[BH3-][N+]#CC(F)(F)F>>[BH3-][N+]1=C(F)C1(F)F  343 ± 3  168 ± 2
CC1(C)CC1ON>>CC(C)(C=O)CN  180 ± 9  -228 ± 2
CC1(C)CC1ON>>C=CC(C)(C)ON  287 ± 9  -33 ± 2
C=CC(C)SCC>>C/C=C/C.CC=S  169 ± 2  85 ± 2
C=CC(C)SCC>>C/C=C/CC.C=S  371 ± 2  111 ± 2
C=CC(C)SCC>>C[C@@H]1CCS[C@@H]1C  406 ± 2  -80 ± 2
C=C=CO.NP1=CC=1F>>C=C(C=O)C1(F)CP1N  81 ± 3  -267 ± 3
C=C=CO.NP1=CC=1F>>C=C(C=O)[C@@H]1[C@@H](F)P1N  89 ± 3  -261 ± 3
C=C=CO.NP1=CC=1F>>NP1CC1(F)CC#CO  122 ± 3  -126 ± 3
C=C=CO.NP1=CC=1F>>NP1[C@@H](F)[C@@H]1CC#CO  132 ± 3  -113 ± 3
C=C1[C@@H](O)[C@@](C)(S)CCN1C>>C=C(C(O)C(C)=S)N(C)CC  353 ± 3  81 ± 3
C=C1[C@@H](O)[C@@](C)(S)CCN1C>>C.C=C1C(O)C(=S)CCN1C  379 ± 9  71 ± 3
O=N[C@@]1(Cl)OCCN[C@@H]1P>>O/N=C(/Cl)OCC/N=C\P  144 ± 3  7 ± 3
O=N[C@@]1(Cl)OCCN[C@@H]1P>>O=CCNC(P)/C(Cl)=N\O  207 ± 3  -52 ± 3
O=N[C@@]1(Cl)OCCN[C@@H]1P>>C=CN[C@H](P)[C@@](O)(Cl)N=O  334 ± 3  15 ± 3